Addition: 10 computed examples (electronic energies, gas phase; relative to separate molecules; closed-shell steps only)

(reaction energy; kcal/mol)
C=[N+](C)[O-].CC=O>>CN(O)CCC=O  -18.8 ± 0.5
O=CCCF.c1ccoc1>>FC/C=C\OC1C=COC1  10.4 ± 0.7
CC(=O)O.NO>>CC(O)(O)ON  -2.4 ± 0.4
C=CNC=O.ClC1NN1>>O=CNCCC1(Cl)NN1  -26.6 ± 0.6
Cl.O=CCc1ccccc1>>O=CCC1=CC=CCC1Cl  13.4 ± 0.7
C#CCC=O.C=CC(=C)OC>>C#C/C=C\OCC(C=C)OC  -1.0 ± 0.4
CC#CC(C)=O.S>>C/C=C(/S)C(C)=O  -31.5 ± 0.5
CC(=O)C(F)F.c1ccncc1>>C=C(OC1C=CN=CC1)C(F)F  27.4 ± 0.9
CC(=O)O.O=CCS>>C=C(O)OC(O)CS  13.8 ± 0.6
CC(=O)S(C)(=O)=O.F>>CC(O)(F)S(C)(=O)=O  -11.3 ± 0.6